Reactions found by calculation (electronic energies, gas phase; reactants and products apart; machine-learned potential, ±0.5 kcal/mol)

C[S:3][CH2:1][NH2:2].[ClH:4]>>C[SH:3].[CH2:1]=[NH:2].[ClH:4]
broken C1-S3, N2-H5, Cl4-H6; formed S3-H6, H5-Cl4
ΔE 23 kcal/mol; Ea = 14 kcal/mol

CS[CH2:1][NH2:2].[ClH:3]>>CS[CH:1]=[NH:2].[ClH:3].[H:4][H:6]
broken C1-H4, N2-H5, Cl3-H6; formed H4-H6, H5-Cl3
ΔE 26 kcal/mol; Ea = 46 kcal/mol